Computed reactions, easiest found (gas phase, no zero-point energy; reactants and products apart; closed-shell steps only; ±0.6 kcal/mol)

From FC(F)(F)c1ncccc1CCl

| product | reaction energy (kcal/mol) | barrier (kcal/mol) | kind |
|---|---|---|---|
| F.FC(F)=c1nccc/c1=C\Cl | +48.7 | 78.9 | loss of hydrogen fluoride |
| F.FC(F)=c1nccc/c1=C/Cl | +55.4 | 86.2 | loss of hydrogen fluoride |
| FC(F)=C1N=CC(F)C=C1CCl | +43.6 | 103.5 | [1,5] shift of a group |

From CN(N)BC(C)(C)Cl

| product | reaction energy (kcal/mol) | barrier (kcal/mol) | kind |
|---|---|---|---|
| C=C(C)BN(C)N.Cl | +18.7 | 43.4 | loss of hydrogen chloride |
| CB(C(C)Cl)N(C)N | -6.0 | 62.9 |  |
| CN1NB1C(C)(C)Cl.[H][H] | +44.0 | 67.3 | loss of hydrogen |
| C=NBC(C)(C)Cl.N | +15.1 | 75.0 | loss of ammonia |
| CC(C)Cl.NN1BC1 | +51.1 | 83.5 |  |

From BO.C1=CCC1

| product | reaction energy (kcal/mol) | barrier (kcal/mol) | kind |
|---|---|---|---|
| OBC1CCC1 | -36.0 | 12.5 | addition |
| [BH2-]1[OH+][C@@H]2CC[C@H]12 | +15.0 | 33.8 | [2+2] cycloaddition |
| OBC1C=CC1.[H][H] | +2.3 | 41.9 |  |
| [OH2+][BH2-]C1=CCC1 | +17.3 | 44.9 | addition |
| BOC1CCC1 | -20.1 | 51.4 | addition |

From COCC1=CCC1.O=P(O)(O)O

| product | reaction energy (kcal/mol) | barrier (kcal/mol) | kind |
|---|---|---|---|
| COCC1(OP(=O)(O)O)CCC1 | -23.2 | 25.4 | addition |